Easiest reactions found, calculated (electronic energies, gas phase; products apart; closed-shell steps only; machine-learned potential)

reaction, barrier, reaction energy (kcal/mol)
CCC1=C(Cl)[C@H](Cl)[C@@H]1C -> C/C=C(CC)\C(Cl)=C\Cl | 35.9 ± 0.6 | -0.7 ± 0.6
CCC1=C(Cl)[C@H](Cl)[C@@H]1C -> CCC1=C(Cl)[C@@H]1[C@@H](C)Cl | 81.9 ± 0.7 | 25.9 ± 0.6
CC1(C)CC(NN)O1 -> CC(C)(O)C/C=[NH+]\[NH-] | 36.3 ± 0.6 | 6.7 ± 0.6
CC1(C)CC(NN)O1 -> C=CNN.CC(C)=O | 39.0 ± 0.6 | 7.8 ± 0.6
CC1(C)CC(NN)O1 -> C=C(C)C.NNC=O | 53.7 ± 0.6 | -2.7 ± 0.6
CC1(C)CC(NN)O1 -> CC(C)(O)C/C=N\N | 59.1 ± 0.6 | -12.1 ± 0.6
CC1(C)CC(NN)O1 -> C=C(C)CC(O)NN | 67.4 ± 0.6 | -2.0 ± 0.6
CC1(C)CC(NN)O1 -> CC1(C)CC(N)NO1 | 75.7 ± 0.6 | -1.5 ± 0.6
CCCC1CN(C)O1 -> C=NC.CCCC=O | 36.9 ± 2.1 | -26.4 ± 0.6
CCCC1CN(C)O1 -> CC/C=C\CN(C)O | 64.1 ± 0.6 | -5.6 ± 0.6
CCCC1CN(C)O1 -> CCC1CON(C)C1 | 90.9 ± 0.7 | -16.1 ± 0.6
O[C@H]1C(F)=C[C@@H]1Cl -> O/C=C(F)/C=C/Cl | 25.8 ± 0.5 | -10.5 ± 0.5
O[C@H]1C(F)=C[C@@H]1Cl -> Cl.OC1=C(F)C=C1 | 62.8 ± 0.5 | 56.3 ± 0.5
O[C@H]1C(F)=C[C@@H]1Cl -> F[C@]12C[C@H](Cl)[C@H]1O2 | 74.8 ± 0.5 | 10.3 ± 0.5
O[C@H]1C(F)=C[C@@H]1Cl -> O=CC(Cl)/C=C/F | 75.4 ± 0.5 | -11.0 ± 0.5
O[C@H]1C(F)=C[C@@H]1Cl -> O=C/C(F)=C\CCl | 81.0 ± 0.5 | -13.4 ± 0.5
CCC([SiH3])(C(=O)CN)C(C)C -> CCC([SiH2-])(C(=[OH+])CN)C(C)C | 53.9 ± 0.8 | 35.1 ± 0.8
CCC([SiH3])(C(=O)CN)C(C)C -> CCC([SiH3])(/C(O)=C/N)C(C)C | 76.8 ± 0.8 | 7.7 ± 0.8
C=C1CCC(O)S1 -> CC(=S)CCC=O | 43.7 ± 0.5 | 6.1 ± 0.5
C=C1CCC(O)S1 -> C=C(S)CCC=O | 48.9 ± 0.5 | 11.4 ± 0.5
C=C1CCC(O)S1 -> C=C1CC=CS1.O | 69.9 ± 0.5 | 14.1 ± 0.5
C=C1CCC(O)S1 -> C=C(O)CCC=S | 73.5 ± 0.5 | 17.1 ± 0.5
C=C1CCC(O)S1 -> CC(=S)C/C=C/O | 74.2 ± 0.5 | 15.6 ± 0.5
C=C1CCC(O)S1 -> C=C(CC)SC=O | 92.9 ± 0.5 | 6.7 ± 0.5
CNC(C=O)C(C)(C)C -> C=N.CC(C)(C)/C=C/O | 55.5 ± 0.7 | 24.2 ± 0.6
CNC(C=O)C(C)(C)C -> C/N=C/C(C)(C)C.[C-]#[O+].[H][H] | 68.3 ± 0.7 | 27.0 ± 0.6
CNC(C=O)C(C)(C)C -> CN/C(=C/O)C(C)(C)C | 75.2 ± 0.6 | 9.9 ± 0.6
C=CC1(C)C(C)=C1C -> C=C=C(C)/C(C)=C\C | 34.6 ± 0.4 | -15.4 ± 0.3
C=CC1(C)C(C)=C1C -> C=C=C(C)C(C)C=C | 61.9 ± 2.0 | -12.3 ± 0.3
C=CC1(C)C(C)=C1C -> C.C=CC1=C(C)C1=C | 86.8 ± 0.4 | 21.0 ± 0.3